Calculated reactions and barriers (electronic energies, gas phase; products apart, ions in contact; closed-shell steps only; machine-learned potential)

FC1=C[CH:1](F)[PH:2]1>>FC(/C=[CH:1]/F)=[PH:2]
broken C1–P2
Ea = 88 ± 2 kJ/mol, ΔE = 2 ± 2 kJ/mol

F[C:1]1=C[CH:2]([F:3])P1>>F[C:1]1([F:3])C=[CH:2]P1
broken C2–F3; formed C1–F3
Ea = 245 ± 2 kJ/mol, ΔE = -22 ± 2 kJ/mol

FC1=C[CH:1]([F:2])[PH:3]1>>FC1=C[CH:1]=[P:3]1.[FH:2]
broken C1–F2, P3–H4; formed F2–H4
Ea = 250 ± 2 kJ/mol, ΔE = 136 ± 2 kJ/mol

FC1=[CH:1]C(F)[PH:2]1>>FC1=[P:2]C(F)[CH2:1]1
broken P2–H3; formed C1–H3
Ea = 260 ± 2 kJ/mol, ΔE = -19 ± 2 kJ/mol

FC1=C[CH:1](F)[PH:2]1>>FC1=C[C:1](F)=[P:2]1.[H:3][H:4]
broken C1–H3, P2–H4; formed H3–H4
Ea = 314 ± 2 kJ/mol, ΔE = 239 ± 2 kJ/mol

F[CH:3]1C=[C:2]([F:1])[PH:4]1>>F[CH:3]1C=[C:2]1[PH:4][F:1]
broken F1–C2, C3–P4; formed F1–P4, C2–C3
Ea = 353 ± 2 kJ/mol, ΔE = 7 ± 2 kJ/mol

---

CC(C)(N)/C(CN)=[C:2](\[CH3:1])[Br:3]>>CC(C)(N)C(CN)=[C:2]=[CH2:1].[BrH:3]
broken C1–H4, C2–Br3; formed Br3–H4
Ea = 231 ± 3 kJ/mol, ΔE = 117 ± 3 kJ/mol

C/C(Br)=C(/CN)[C:1](C)([CH3:2])[NH2:3]>>C/C(Br)=C(/CN)[C:1](C)=[CH2:2].[NH3:3]
broken C1–N3, C2–H4; formed N3–H4
Ea = 280 ± 3 kJ/mol, ΔE = 48 ± 3 kJ/mol

C[C:2](N)(/C(CN)=C(/Br)[CH3:1])[CH3:3]>>C/[C:2](N)=C(/CN)C(Br)=[CH2:1].[CH4:3]
broken C1–H4, C2–C3; formed C3–H4
Ea = 288 ± 3 kJ/mol, ΔE = 37 ± 3 kJ/mol

CC(C)(N)/C(=C(/Br)[CH3:1])[CH2:2][NH2:3]>>CC(C)(N)C(C(Br)=[CH2:1])=[CH2:2].[NH3:3]
broken C1–H4, C2–N3; formed N3–H4
Ea = 298 ± 3 kJ/mol, ΔE = 57 ± 3 kJ/mol

C[C:2](N)(/C(CN)=C(/Br)[CH3:1])[CH3:3]>>C/[C:2](N)=C(\CN)C(Br)=[CH2:1].[CH4:3]
broken C1–H4, C2–C3; formed C3–H4
Ea = 311 ± 3 kJ/mol, ΔE = 49 ± 3 kJ/mol

C/C(Br)=[C:1](\C(C)(C)N)[CH2:2][NH2:3]>>C/C(Br)=[CH:1]/C(C)(C)N.[CH2:2]=[NH:3]
broken C1–C2, N3–H4; formed C1–H4
Ea = 321 ± 9 kJ/mol, ΔE = 92 ± 3 kJ/mol

---

N=C(N)[C:1]1([Cl:2])CCN1>>N=C(N)[C:1]1=[NH+]CC1.[Cl-:2]
broken C1–Cl2
Ea = 66 ± 2 kJ/mol, ΔE = 18 ± 2 kJ/mol

ClC1([C:2](=[NH:1])[NH2:3])CCN1>>ClC1([C:2]#[N:1])CCN1.[NH3:3]
broken N1–H4, C2–N3; formed N3–H4
Ea = 270 ± 2 kJ/mol, ΔE = 69 ± 2 kJ/mol

---

O=[C:4]1[N:2](C=[O:1])S[CH2:3]1>>O=[C:4]=[CH:3]S/[N:2]=C\[OH:1]
broken N2–C4, C3–H5; formed O1–H5
Ea = 207 ± 2 kJ/mol, ΔE = 83 ± 2 kJ/mol

O=C[N:1]1[S:2][CH2:3][C:4]1=O>>O=C[N:1]=[C:4]=O.[S:2]=[CH2:3]
broken N1–S2, C3–C4
Ea = 229 ± 2 kJ/mol, ΔE = 57 ± 2 kJ/mol

O=C1C[S:3][N:2]1C=[O:1]>>O=C1C[S:3][O:1]C=[N:2]1
broken N2–S3; formed O1–S3
Ea = 256 ± 2 kJ/mol, ΔE = 35 ± 2 kJ/mol

---

C=C1S[C@H](C)C[O:1][NH:2][C@@H:3]1C>>C=C1S[C@H](C)C[O:1][C@@:3]1(C)[NH2:2]
broken O1–N2, C3–H4; formed O1–C3, N2–H4
Ea = 292 ± 3 kJ/mol, ΔE = -170 ± 3 kJ/mol

---

C/C=[CH:1]\[C:2](C)(CN)[NH:3]C>>C/[C:2](CN)=[N:3]\C.CC=[CH2:1]
broken C1–C2, N3–H4; formed C1–H4
Ea = 383 ± 3 kJ/mol, ΔE = 55 ± 3 kJ/mol